Computed reactant, transition state and product (electronic energies, gas phase; ±0.6 kcal/mol)

C=[N+]([O-])[O-].N=CCCl → C=[N+]([O-])OCC=N.[Cl-] (substitution at carbon)

14
reactant, positions in Å
C 0.66 1.80 1.18
C 1.33 0.45 1.15
N -0.17 2.22 0.32
Cl 3.05 0.64 1.68
H 0.91 2.43 2.03
H 0.86 -0.24 1.84
H 1.31 0.02 0.16
H -0.31 1.49 -0.40
C -1.56 -1.88 -1.86
N -0.95 -1.01 -1.08
O -0.26 -0.04 -1.59
O -1.02 -1.10 0.20
H -1.46 -1.74 -2.92
H -2.11 -2.67 -1.39

14
transition state, 15.5 kcal/mol above the reactant
C 0.33 1.27 0.90
C 1.14 0.03 0.89
N -0.02 1.95 -0.12
Cl 2.92 1.09 1.85
H 0.01 1.61 1.89
H 1.15 -0.62 1.74
H 1.71 -0.22 0.02
H 0.34 1.49 -0.96
C -1.89 -1.13 -1.36
N -0.64 -0.94 -1.00
O 0.27 -0.60 -1.81
O -0.33 -1.13 0.27
H -2.12 -1.03 -2.40
H -2.59 -1.40 -0.59

14
product, -3.3 kcal/mol relative to the reactant
C 0.45 1.33 0.38
C 1.11 -0.02 0.32
N 0.22 2.07 -0.64
Cl 1.57 0.56 3.58
H 0.14 1.65 1.37
H 1.60 -0.22 1.28
H 1.78 -0.12 -0.53
H 0.58 1.60 -1.47
C -1.89 -1.17 -0.79
N -0.62 -0.99 -0.95
O 0.01 -0.81 -2.01
O 0.10 -1.06 0.26
H -2.50 -1.21 -1.68
H -2.26 -1.26 0.22

Bond lengths, start to saddle to product (Å; atoms in order): C2–Cl4 1.81, 2.29, 3.34; C2–O12 2.97, 1.97, 1.45